Computed reactions, easiest found (gas phase, no zero-point energy; products apart; ±3 kJ/mol)

Reactions of C=C(C[SiH3])N(C)N(CC)CCl
1. C/N=C(/C[SiH3])CCl.C=NCC; barrier 200 kJ/mol; ΔE -9 kJ/mol
2. CCN(CCl)N(C)C1C[SiH2]C1; barrier 268 kJ/mol; ΔE -10 kJ/mol
3. C=C.C=C(C[SiH3])N(C)NCCl; barrier 332 kJ/mol; ΔE 98 kJ/mol  (loss of ethylene)